Isomers by computed energy, kJ/mol (electronic energies, gas phase; best shapes found)

N=C(N)C1=CC(O)CNC1  0
NC(N)=C1C=C(O)CNC1  23 ± 3
NC(N)C12C=C(O)CN1C2  102 ± 3
[NH-]/C([NH3+])=C1/C=C(O)CNC1  201 ± 3
[NH-]/C([NH3+])=C1\C=C(O)CNC1  203 ± 3

CC1=CC/C(=N/CCC=O)C=C1  0
Cc1ccc(N2CCCO2)cc1  30 ± 4
C[C@@H]1C=C[C@]2(C=C1)[C@H]1CCON12  194 ± 4

CC/C(F)=C/C(=C\F)CN  0
C/C=C(/F)C/C(=C\F)CN  11 ± 3
C=CC(F)C/C(=C\F)CN  27 ± 3
NC/C(=C/F)CC1(F)CC1  52 ± 3

CC(O)NC1=NC(=O)CO1  0
CC(O)/N=C1\NC(=O)CO1  25 ± 3
CC(O)N=C=NC(=O)CO  120 ± 3
CC(O)O/C(CO)=N\C#N  123 ± 3

C=C(Br)C/C=N/O  0
C/C(Br)=C\CN=O  62 ± 2
C[C@@]1(N=O)C[C@H]1Br  74 ± 2
C[C@]1(Br)C[C@@H]1N=O  80 ± 2

CCN/C=C(/C)C(C)=O  0
CC/N=C/C(C)=C(/C)O  21 ± 3
CC/N=C/C(C)C(C)=O  28 ± 3
CCNCC1(C)CC1=O  162 ± 3

CNC(Cl)C(C)=S  0
C=N[C@H](Cl)[C@H](C)S  10 ± 2
CN/C(Cl)=C(/C)S  16 ± 2
C=C(S)C(Cl)NC  20 ± 2
CN1[C@H](Cl)[C@@]1(C)S  79 ± 2

C=C(N)/C=N/C=O  0
N=C1CC1NC=O  82 ± 2
C=C([NH-])/C=[NH+]/C=O  141 ± 9
C=C1CN=CON1  169 ± 2
C=C1C=NCON1  177 ± 2
C=C1NO[C@H]2N[C@@H]12  248 ± 2
C=C(NO)C1C=N1  320 ± 2
C=C(N=O)C1[CH-][NH2+]1  510 ± 2

C#CC(C)/C(C=O)=C\C  0
C=C[C@]1(C=O)C(=C)[C@H]1C  27 ± 2
C/C=C(/C=O)C1(C)C=C1  70 ± 2

CC(=O)C(C)C(=O)CS(=O)[O-]  0
C/C([O-])=C/C(=O)CS(C)(=O)=O  28 ± 3
CC(=O)CC(=O)C=S(C)(=O)[O-]  51 ± 3
C=S(=O)([O-])CC(=O)CC(C)=O  148 ± 3